Computed reactions and their energies (gas phase, electronic energies; relative to separate molecules; ±1.2 kJ/mol)

{
  "reactant": "O=C=C(Cl)CF",
  "reactions_kj_mol": [
    {
      "product": "C=C(Cl)C(=O)F",
      "reaction_energy": -100,
      "type": "[1,3] shift of a group"
    },
    {
      "product": "O=C/C(Cl)=C/F",
      "reaction_energy": -24,
      "type": "[1,3] hydrogen shift"
    },
    {
      "product": "OC1=C(Cl)C1F",
      "reaction_energy": 124
    }
  ]
}

{
  "reactant": "CC=C=O.CCO",
  "reactions_kj_mol": [
    {
      "product": "C/C=C(\\O)OCC",
      "reaction_energy": -71,
      "type": "addition"
    },
    {
      "product": "C/C=C(/O)OCC",
      "reaction_energy": -56,
      "type": "addition"
    },
    {
      "product": "C[C@H](C=O)[C@@H](C)O",
      "reaction_energy": -117,
      "type": "addition"
    },
    {
      "product": "CC(C=O)CCO",
      "reaction_energy": -100,
      "type": "addition"
    },
    {
      "product": "CCC(=O)CCO",
      "reaction_energy": -133,
      "type": "addition"
    }
  ]
}